Calculated reaction path (gas phase, no zero-point energy; from a machine-learned potential, ±0.5 kcal/mol)

CC(NO)C(N)=S → CC(NO)C(=N)S ([1,3] hydrogen shift)

Start (Å)
C 0.40 -1.70 -0.23
C 0.23 -0.23 -0.54
N -1.17 0.21 -0.61
O -1.86 -0.29 0.55
C 1.01 0.70 0.39
N 0.47 1.92 0.50
S 2.43 0.27 1.11
H -0.16 -2.30 -0.95
H 0.04 -1.93 0.77
H 1.45 -1.97 -0.29
H 0.62 -0.02 -1.54
H -1.61 -0.28 -1.38
H -2.17 0.50 0.98
H 0.96 2.62 1.03
H -0.38 2.12 0.01

Saddle point (Å), 39.7 kcal/mol above the start
C 0.38 -1.67 -0.19
C 0.17 -0.22 -0.60
N -1.23 0.19 -0.73
O -1.94 -0.27 0.43
C 0.87 0.76 0.31
N 0.45 1.96 0.59
S 2.37 0.53 1.10
H -0.12 -2.33 -0.89
H -0.02 -1.85 0.80
H 1.44 -1.90 -0.18
H 0.60 -0.06 -1.59
H -1.64 -0.35 -1.49
H -2.30 0.53 0.79
H 1.63 2.00 1.29
H -0.42 2.28 0.16

Product (Å), 12.6 kcal/mol from the start
C 0.42 -1.58 -0.13
C 0.13 -0.16 -0.60
N -1.29 0.14 -0.79
O -2.01 -0.33 0.36
C 0.72 0.92 0.31
N 0.21 2.07 0.51
S 2.26 0.50 1.06
H -0.05 -2.29 -0.81
H 0.03 -1.74 0.87
H 1.49 -1.77 -0.12
H 0.59 -0.01 -1.58
H -1.63 -0.45 -1.54
H -2.38 0.47 0.72
H 2.43 1.72 1.58
H -0.66 2.13 -0.03

Bond lengths, start to saddle to product (Å; atoms in order): N6-H14 1.00, 1.38, 2.49; S7-H14 2.77, 1.66, 1.34